Computed barriers and reaction energies (gas phase, no zero-point energy; reactants and products apart)

CO[CH:2](C=C=C=[CH2:1])[Br:3]>>CO/[CH:2]=C/C#C[CH2:1][Br:3]
broken C2–Br3; formed C1–Br3
barrier 31.3 ± 0.6 kcal/mol, energy change -8.4 ± 0.6 kcal/mol

CO[CH:2](C=C=C=[CH2:1])[Br:3]>>CO/[CH:2]=C\C#C[CH2:1][Br:3]
broken C2–Br3; formed C1–Br3
barrier 37.0 ± 0.6 kcal/mol, energy change -8.8 ± 0.6 kcal/mol

C=C=[C:1]=[CH:2][CH:3](OC)[Br:4]>>C=C=[C:1]1[C@H:2]([Br:4])[C@H:3]1OC
broken C3–Br4; formed C1–C3, C2–Br4
barrier 40.7 ± 2.1 kcal/mol, energy change 14.5 ± 0.6 kcal/mol

C=C=C=[CH:1][CH:2](OC)[Br:3]>>C=C=C=[C:1]=[CH:2]OC.[BrH:3]
broken C1–H4, C2–Br3; formed Br3–H4
barrier 42.2 ± 0.6 kcal/mol, energy change 28.2 ± 0.6 kcal/mol

C=C=[C:1]=C[CH:2](Br)[O:3][CH3:4]>>C=C=[CH:1]/C=[CH:2]/Br.[O:3]=[CH2:4]
broken C2–O3, C4–H5; formed C1–H5
barrier 54.7 ± 0.6 kcal/mol, energy change 4.1 ± 0.6 kcal/mol

C=C=C=C[CH:1]([Br:2])[O:3][CH3:4]>>C=C=C=C[CH:1]=[O:3].[Br:2][CH3:4]
broken C1–Br2, O3–C4; formed Br2–C4
barrier 63.9 ± 0.6 kcal/mol, energy change 3.4 ± 0.6 kcal/mol


CC(=C=C(O)[OH:1])C#[N:2]>>CC(=C=C(O)[O-:1])C#[NH+:2]
broken O1–H3; formed N2–H3
barrier 27.2 ± 0.6 kcal/mol, energy change 25.9 ± 0.6 kcal/mol

CC(C#N)=[C:1]=C(O)[OH:2]>>C/C(C#N)=[CH:1]\C(O)=[O:2]
broken O2–H3; formed C1–H3
barrier 32.7 ± 0.6 kcal/mol, energy change -42.8 ± 0.6 kcal/mol

CC(=C=[C:1]([OH:2])[OH:3])C#N>>CC(=C=[C:1]=[O:2])C#N.[OH2:3]
broken C1–O3, O2–H4; formed O3–H4
barrier 47.7 ± 0.6 kcal/mol, energy change 8.4 ± 0.6 kcal/mol

N#C[C:2](=C=C(O)[OH:3])[CH3:1]>>N#C[C:2]#CC(O)=[O:3].[CH4:1]
broken C1–C2, O3–H4; formed C1–H4
barrier 68.9 ± 0.6 kcal/mol, energy change 0.4 ± 0.6 kcal/mol


C=[C:1]=C=[C:2]1C[C@:3]12[C@@H](CC)[CH2:4]2>>C=[CH:1]C#[C:2]C[C:3]1=[CH:4]C1CC
broken C2–C3, C4–H5; formed C1–H5
barrier 46.8 ± 0.4 kcal/mol, energy change -5.5 ± 0.4 kcal/mol

CC[C@H:3]1C[C@@:2]12CC2=C=C=[CH2:1]>>CC[CH:3]1C[C:2]2=C(C#C[CH2:1]1)C2
broken C2–C3; formed C1–C3
barrier 64.8 ± 2.1 kcal/mol, energy change 13.9 ± 0.5 kcal/mol

CC[C@@H]1[C@:2]2(CC2=C=C=[CH2:1])[CH2:3]1>>CCC1[C:2]2=C(C#C[CH2:1][CH2:3]1)C2
broken C2–C3; formed C1–C3
barrier 65.3 ± 2.1 kcal/mol, energy change 13.5 ± 0.5 kcal/mol

C=C=C=[C:1]1[CH2:2][C@@:3]12C[C@@H]2CC>>C=C=C=[CH:1]/[CH:2]=[C:3]1/CC1CC
broken C1–C3, C2–H4; formed C1–H4
barrier 71.6 ± 0.4 kcal/mol, energy change -16.1 ± 0.4 kcal/mol

C=C=C=[C:1]1C[C@:2]12[C@@H](CC)[CH2:3]2>>C=C=C=[CH:1]C[C:2]1=[CH:3]C1CC
broken C1–C2, C3–H4; formed C1–H4
barrier 74.3 ± 2.0 kcal/mol, energy change 3.7 ± 0.4 kcal/mol

C=C=C=C1[CH2:1][C@:2]12[C@@H](CC)[CH2:3]2>>C=C=C=C1[CH:1]=[C:2]1C(CC)[CH3:3]
broken C1–H4, C2–C3; formed C3–H4
barrier 82.9 ± 2.0 kcal/mol, energy change 0.7 ± 0.4 kcal/mol


C=C(C)[CH:2](C(C)=[CH2:1])[SH:3]>>C=C(C)[C:2](=C(C)[CH3:1])[SH:3]
broken C2–H4, S3–H5; formed C1–H5, S3–H4
barrier 51.9 ± 0.6 kcal/mol, energy change -3.8 ± 0.6 kcal/mol

CC([CH:3](S)[C:2](C)=[CH2:1])=[CH2:4]>>CC(=[CH:3]S)[CH3:4].C[C:2]#[CH:1]
broken C1–H5, C2–C3; formed C4–H5
barrier 70.2 ± 0.6 kcal/mol, energy change 33.8 ± 0.6 kcal/mol

C[C:2](C(S)C(=[CH2:3])[CH3:4])=[CH2:1]>>C[C@H:2]1[C@H](S)C(=[CH2:4])[CH2:3][CH2:1]1
broken C4–H5; formed C1–C3, C2–H5
barrier 70.9 ± 2.1 kcal/mol, energy change -14.6 ± 0.6 kcal/mol


CC(=[NH:1])[CH:2](C)Cl.F[C@H]1C[C@H]1[C:4]#[N:3]>>C/C([NH:1][C:4]([C@@H]1C[C@@H]1F)=[NH:3])=[C:2](/C)Cl
broken C2–H5; formed N1–C4, H5–N3
barrier 34.2 ± 0.8 kcal/mol, energy change -9.1 ± 0.8 kcal/mol

CC(Cl)[C:1](C)=[NH:2].F[C@H]1C[C@H:4]1C#[N:3]>>C[C@H](Cl)[C@:1](C)([NH2:2])[N:3]=C=[C:4]1C[C@@H]1F
broken C4–H5; formed C1–N3, N2–H5
barrier 34.9 ± 0.9 kcal/mol, energy change 17.1 ± 0.8 kcal/mol

CC(C(C)Cl)=[NH:1].F[C@H]1C[C@H]1[C:3]#[N:2]>>C/C([C@H](C)Cl)=[N:1]/[C:3]([C@@H]1C[C@@H]1F)=[NH:2]
broken N1–H4; formed N1–C3, H4–N2
barrier 59.4 ± 0.9 kcal/mol, energy change -9.5 ± 0.8 kcal/mol


NC1=C(F)[CH2:1][NH:2]1>>NC(C(F)=[CH2:1])=[NH:2]
broken C1–N2
barrier 27.4 ± 0.4 kcal/mol, energy change -29.9 ± 0.4 kcal/mol

NC1=[C:1](F)[CH2:2]N1>>NC1=[NH+][CH-:2][CH:1]1F
broken C2–H3; formed C1–H3
barrier 63.6 ± 0.4 kcal/mol, energy change 35.5 ± 0.4 kcal/mol

FC1=C([NH2:1])[NH:2]C1>>FC1=C([NH-:1])[NH2+:2]C1
broken N1–H3; formed N2–H3
barrier 64.7 ± 0.4 kcal/mol, energy change 31.5 ± 0.4 kcal/mol

FC1=[C:2]([NH2:1])[NH:3]C1>>FC(C[NH2:3])=[C:2]=[NH:1]
broken N1–H4, C2–N3; formed N3–H4
barrier 71.3 ± 0.4 kcal/mol, energy change 0.5 ± 0.4 kcal/mol

NC1=[C:1](F)C[NH:2]1>>NC1=[N:2]C[CH:1]1F
broken N2–H3; formed C1–H3
barrier 74.3 ± 0.4 kcal/mol, energy change -17.3 ± 0.4 kcal/mol

NC1=C(F)[CH2:1][NH:2]1>>NC1=C(F)[CH:1]=[N:2]1.[H:3][H:4]
broken C1–H3, N2–H4; formed H3–H4
barrier 79.7 ± 0.4 kcal/mol, energy change 60.0 ± 0.4 kcal/mol


C[C@]1(C[NH2:1])C[C@@]1(CC=O)[CH:2]=[O:3]>>C[C@]12C[C@@]1(CC=O)[C@@H:2]([OH:3])[NH:1]C2
broken N1–H4; formed N1–C2, O3–H4
barrier 34.3 ± 0.8 kcal/mol, energy change -7.1 ± 0.8 kcal/mol


CC(C)[C:3]([O:2]C#[CH:1])=[CH2:4]>>C(=[CH2:1])=[O:2].CC(C)[C:3]#[CH:4]
broken O2–C3, C4–H5; formed C1–H5
barrier 42.7 ± 0.3 kcal/mol, energy change -2.1 ± 0.3 kcal/mol

C=[C:3]([O:2]C#[CH:1])[CH:4](C)C>>C(=[CH2:1])=[O:2].C=[C:3]=[C:4](C)C
broken O2–C3, C4–H5; formed C1–H5
barrier 46.3 ± 0.3 kcal/mol, energy change -4.4 ± 0.4 kcal/mol

C=[C:3](C(C)C)[O:2]C#[CH:1]>>C=[C:3](C(C)C)[CH:1]=C=[O:2]
broken O2–C3; formed C1–C3
barrier 60.2 ± 0.3 kcal/mol, energy change -40.2 ± 0.3 kcal/mol

C#C[O:1][C:2](C(C)C)=[CH2:3]>>C#C[OH:1].CC(C)[C:2]#[CH:3]
broken O1–C2, C3–H4; formed O1–H4
barrier 69.7 ± 0.4 kcal/mol, energy change 31.5 ± 0.3 kcal/mol